Computed activation energies (gas phase, no zero-point energy; relative to separate molecules; closed-shell steps only; from a machine-learned potential)

CC(Cl)CS/[CH:1]=C1/[CH2:2][N:3]1C>>C[C@@H](Cl)CS[C@H:1]1/C(=[N:3]/C)[CH2:2]1
broken C2-N3; formed C1-C2
activation energy 156 ± 9 kJ/mol


C=C(C)[CH2:1]C#C[CH:2](C)[Cl:3]>>C=C(C)[CH:1]=C=C=[CH:2]C.[ClH:3]
broken C1-H4, C2-Cl3; formed Cl3-H4
activation energy 223 ± 3 kJ/mol

C=C(C)CC#C[CH:1]([CH3:2])[Cl:3]>>C=C(C)CC#C[CH:1]=[CH2:2].[ClH:3]
broken C1-Cl3, C2-H4; formed Cl3-H4
activation energy 228 ± 3 kJ/mol

C=C(C)[CH2:1][C:2]#[C:3]C(C)Cl>>C=C(C)[C@H:1]1[CH:2]=[C:3]1[C@@H](C)Cl
broken C1-H4; formed C1-C3, C2-H4
activation energy 300 ± 3 kJ/mol

CC(Cl)[C:4]#C[CH2:3][C:2](C)=[CH2:1]>>CC(Cl)[CH:4]=C=[CH2:3].C[C:2]#[CH:1]
broken C1-H5, C2-C3; formed C4-H5
activation energy 303 ± 3 kJ/mol

C=C(C)[CH2:1][C:2]#[C:3]C(C)Cl>>C=C(C)[C@H:1]1[CH:2]=[C:3]1[C@H](C)Cl
broken C1-H4; formed C1-C3, C2-H4
activation energy 307 ± 3 kJ/mol


FCNO[CH:2]=[CH2:1].N[CH2:3]c1occ(Cl)[n:4]1>>N/[CH:3]=C1\OC=C(Cl)[N:4]1[CH:2](ONCF)[CH3:1]
broken C3-H5; formed C1-H5, C2-N4
activation energy 188 ± 4 kJ/mol